Computed reactions, easiest found (gas phase, no zero-point energy; from a machine-learned potential, ±1.7 kJ/mol)

Reactions of C[C@@H]1C2=C(C2)[C@H]1O

| product | barrier (kJ/mol) | reaction energy (kJ/mol) |
|---|---|---|
| C[C@@H]1[C@]23C[C@]12[C@@H]3O | 65 | -147 |